Calculated reactions (gas phase, electronic energies; from a machine-learned potential, ±1.8 kJ/mol)

# CC(O)(O)CF
→ CC(=O)CF.O: barrier 194 kJ/mol
→ CC(=O)CO.F: barrier 264 kJ/mol
→ CC1(O)CO1.F: barrier 287 kJ/mol
→ C/C(O)=C/F.O: barrier 294 kJ/mol
→ CCC(=O)O.F: barrier 299 kJ/mol
→ C=C(O)CF.O: barrier 304 kJ/mol
→ C/C(O)=C\F.O: barrier 317 kJ/mol
→ C.O=C(O)CF: barrier 344 kJ/mol